Calculated start, saddle point and product (gas phase, electronic energies; ±0.09 eV)

S=C(CCl)C12CN=C(OC1)S2 → C=C(CN1SC1=O)C(=S)CCl

Start (Å)
S 2.437 1.362 -0.006
C 0.830 1.135 0.052
C -0.103 2.295 0.259
Cl -0.662 2.299 1.960
C 0.216 -0.193 -0.192
C -1.212 -0.539 0.321
N -1.751 -1.302 -0.835
C -0.699 -1.940 -1.338
O 0.217 -2.502 -0.482
C 1.036 -1.435 0.075
S 0.025 -0.497 -2.149
H -0.986 2.218 -0.371
H 0.413 3.233 0.090
H -1.864 0.315 0.457
H -1.143 -1.094 1.257
H 2.006 -1.418 -0.411
H 1.133 -1.629 1.145

Saddle point (Å), 0.04 eV above the start
S 2.427 1.383 -0.076
C 0.822 1.142 0.061
C -0.109 2.305 0.270
Cl -0.659 2.329 1.975
C 0.214 -0.183 -0.121
C -1.201 -0.524 0.326
N -1.661 -1.242 -0.901
C -0.667 -2.022 -1.352
O 0.244 -2.524 -0.460
C 1.035 -1.427 0.091
S -0.065 -0.539 -2.146
H -0.997 2.228 -0.353
H 0.408 3.239 0.089
H -1.859 0.322 0.482
H -1.194 -1.161 1.209
H 1.995 -1.382 -0.417
H 1.160 -1.638 1.153

Product (Å), -2.20 eV from the start
S 2.485 1.378 -0.215
C 0.919 1.104 0.123
C -0.060 2.244 0.020
Cl -0.813 2.569 1.612
C 0.383 -0.217 0.525
C -1.078 -0.532 0.322
N -1.438 -1.028 -1.029
C -0.557 -1.867 -1.648
O -0.079 -2.946 -1.574
C 1.182 -1.144 1.072
S -0.561 -0.338 -2.529
H -0.867 2.017 -0.674
H 0.450 3.150 -0.286
H -1.723 0.316 0.529
H -1.370 -1.345 0.986
H 2.231 -0.944 1.233
H 0.792 -2.110 1.362

Bond lengths, start to saddle to product (Å; atoms in order): C5-S11 1.99, 2.08, 3.20; O9-C10 1.45, 1.46, 3.44; N7-S11 2.35, 2.14, 1.87